Computed reactant, transition state and product (gas phase, no zero-point energy; ±0.6 kcal/mol)

CC(=N)C(C)OCBr → C/C=C(\C)N.O=CBr

Reactant (Å):
C -0.76 -0.52 1.77
C 0.08 0.46 0.99
N 0.35 1.65 1.35
C 0.61 0.00 -0.35
C 1.36 -1.31 -0.29
O -0.49 -0.19 -1.24
C -0.98 0.97 -1.78
Br 0.17 1.67 -3.22
H -1.49 -1.00 1.11
H -1.28 -0.03 2.59
H -0.13 -1.31 2.18
H -0.08 1.86 2.26
H 1.25 0.79 -0.74
H 2.18 -1.25 0.43
H 1.76 -1.55 -1.27
H 0.69 -2.12 0.01
H -1.05 1.79 -1.06
H -1.93 0.76 -2.26

Transition state (Å), 47.7 kcal/mol above it:
C -0.61 -0.45 1.83
C 0.14 0.41 0.85
N -0.16 1.69 0.64
C 0.93 -0.14 -0.17
C 1.31 -1.58 -0.23
O -0.43 -0.12 -1.48
C -0.91 1.04 -1.68
Br 0.09 2.22 -2.92
H -1.44 -0.96 1.33
H -1.02 0.16 2.63
H 0.03 -1.20 2.27
H -0.92 2.01 1.25
H 1.57 0.56 -0.70
H 2.18 -1.77 0.41
H 1.58 -1.84 -1.25
H 0.50 -2.22 0.09
H -0.62 1.73 -0.51
H -1.98 1.15 -1.86

Product (Å), at 3.2 kcal/mol:
C -0.93 -0.13 1.64
C 0.03 0.61 0.77
N -0.23 1.99 0.72
C 1.08 0.07 0.12
C 1.52 -1.36 0.15
O -0.67 -1.24 -2.55
C -0.89 -0.14 -2.19
Br -0.16 1.43 -3.09
H -1.95 -0.06 1.23
H -0.95 0.31 2.64
H -0.69 -1.18 1.73
H -1.21 2.22 0.79
H 1.69 0.74 -0.47
H 2.56 -1.44 0.46
H 1.45 -1.80 -0.85
H 0.92 -1.97 0.82
H 0.20 2.46 -0.06
H -1.52 0.18 -1.36

Changing bonds at start, saddle and product (Å; atoms numbered as listed): C4-O6 1.44, 1.90, 3.45; C7-H17 1.09, 1.39, 3.53; N3-H17 2.79, 1.23, 1.01